Loss of ethane: 11 computed examples (gas phase, electronic energies; products apart; closed-shell steps only; machine-learned potential)

(barrier, reaction energy; kcal/mol)
CCC(O)(F)C=C=O>>CC.O=C=CC(=O)F  86.0 ± 0.6  1.8 ± 0.6
CC[C@H](N)[C@@H]1CC[C@H]1NC>>CC.CN[C@@H]1CC[C@H]1C=N  103.8 ± 0.7  19.6 ± 0.7
CCC1(P)[C@H](C)CC[C@H]1C>>CC.C[C@@H]1CC[C@@H](C)C1=P  87.1 ± 0.7  15.6 ± 0.7
CC[C@H](O)[C@H](C)C[SiH3]>>CC.CC(C=O)C[SiH3]  89.5 ± 0.6  13.2 ± 0.6
CC[Si@H]1C=C(C)[C@H](Cl)C1>>CC.CC1=C[SiH]=CC1Cl  93.0 ± 0.6  51.8 ± 0.6
CCC1([SiH2]C)CC2=C1CCC2>>CC.C[SiH2]C1=CC2=C1CCC2  89.5 ± 0.8  54.2 ± 0.8
C=N/C(O)=C(/CCC)C(=C)C>>C=NC(=O)C(=C)C(=C)C.CC  63.8 ± 0.8  9.6 ± 0.8
CCC1(N)CCCC(=O)C1=O>>CC.N=C1CCCC(=O)C1=O  105.3 ± 0.8  20.7 ± 0.8
CCC1(O)CC(=O)C1=C=O>>CC.O=C=C1C(=O)CC1=O  88.9 ± 0.4  8.1 ± 0.4
CCC(O)C(C)(C)/C(S)=N/O>>CC.CC(C)(C=O)/C(S)=N/O  91.0 ± 0.8  14.2 ± 0.8
CCC1(S)CNC1>>CC.S=C1CNC1  78.0 ± 0.5  21.2 ± 0.5